Isomers by computed energy, kcal/mol (gas phase, no zero-point energy; best shapes found; machine-learned potential)

| isomer | energy |
|---|---|
| COC(=N)[C@H]1C[C@@H](O)CO1 | 0.0 |
| CO[C@]1(N)C(=O)CO[C@H]1C | 1.9 ± 0.7 |
| CO[C@]1(N)OC=CO[C@H]1C | 6.9 ± 0.7 |
| COC(=N)C(C)OCC=O | 7.9 ± 0.7 |
| COC1=C(C)OCC(O)N1 | 8.8 ± 0.7 |
| COC(=N)C(C)O/C=C/O | 21.6 ± 0.7 |

| isomer | energy |
|---|---|
| O=P(O)(O)O[SiH2-](F)Cl | 0.0 |
| O=P([O-])(O)[OH+][SiH2-](F)Cl | 18.8 ± 0.6 |
| O=P([O-])([OH2+])O[SiH2-](F)Cl | 29.3 ± 0.6 |

| isomer | energy |
|---|---|
| CC1CSN(C)CC1=O | 0.0 |
| C/C=C/CN(C)SC=O | 16.7 ± 0.7 |
| C/C=C(/C=N/C)OCS | 19.1 ± 0.6 |
| C/C=C1/CN(C)SCO1 | 20.1 ± 0.6 |
| C=NSCOC(=C)CC | 31.4 ± 0.6 |

| isomer | energy |
|---|---|
| FC1CC12NN2 | 0.0 |
| N=[NH+][C-]1CC1F | 9.2 ± 0.5 |
| NNC1=C(F)C1 | 13.2 ± 0.4 |

| isomer | energy |
|---|---|
| C/C=C/CC=C=C(F)CC | 0.0 |
| C#C[C@](F)(CC)[C@H](C)C=C | 0.1 ± 0.7 |
| CCC1=C=C[C@H](CF)[C@H]1C | 29.8 ± 2.1 |

| isomer | energy |
|---|---|
| C=C1/C(=C\C)OC1(F)P | 0.0 |
| C=C(C#CC)C(O)(F)P | 1.8 ± 0.6 |
| CC#C[C@]1(C)P[C@]1(O)F | 2.4 ± 0.6 |